Lowest calculated barriers found (gas phase, electronic energies; products apart)

Start: N#CC(=O)[SiH]1CC1
1. N#C[SiH]1CC1.[C-]#[O+]; barrier 150 ± 2 kJ/mol, ΔE -65 ± 2 kJ/mol
2. N#CC(O)=[Si]1CC1; barrier 223 ± 2 kJ/mol, ΔE +95 ± 2 kJ/mol
3. C#N.O=C=[Si]1CC1; barrier 240 ± 2 kJ/mol, ΔE +62 ± 2 kJ/mol
4. N#CCC[SiH]=C=O; barrier 244 ± 2 kJ/mol, ΔE -51 ± 2 kJ/mol


Start: CC#CC(=C=N)CS
1. C=C(C#N)C#CC.S; barrier 169 ± 2 kJ/mol, ΔE -18 ± 2 kJ/mol
2. CC=C=C1CSC1=N; barrier 193 ± 9 kJ/mol, ΔE -64 ± 2 kJ/mol
3. C=S.CC=C=C=C=N; barrier 214 ± 2 kJ/mol, ΔE +148 ± 2 kJ/mol
4. CC#CC1CSC1=N; barrier 229 ± 3 kJ/mol, ΔE -62 ± 2 kJ/mol
5. CC=C=C(C#N)CS; barrier 238 ± 2 kJ/mol, ΔE -95 ± 2 kJ/mol
6. CC1=C=C(C=N)CS1; barrier 320 ± 3 kJ/mol, ΔE +31 ± 2 kJ/mol


Start: BCC(C)(C)CC=C=O
1. [BH2-]=CC(C)(C)CCC#[O+]; barrier 199 ± 9 kJ/mol, ΔE +196 ± 9 kJ/mol
2. BC1C(=O)CCC1(C)C; barrier 240 ± 3 kJ/mol, ΔE -97 ± 3 kJ/mol
3. BCC(=C)C.C=CC=O; barrier 284 ± 3 kJ/mol, ΔE +85 ± 3 kJ/mol